Reactions found by calculation (gas phase, electronic energies; products apart; ±0.5 kcal/mol)

C=CC/[C:1](F)=[O+]\[BH3-:2]>>C=CC[CH:1](F)O[BH2:2]
broken B2–H3; formed C1–H3
barrier 14.3 kcal/mol   energy change -33.9 kcal/mol

C=C[CH2:1]/C(F)=[O+]\[BH3-:2]>>C=C/[CH:1]=C(\F)O[BH2:2].[H:3][H:4]
broken C1–H3, B2–H4; formed H3–H4
barrier 28.6 kcal/mol   energy change 2.7 kcal/mol